Retro-[4+2] cycloaddition, calculated (electronic energies, gas phase; closed-shell steps only)

barrier in kJ/mol
CC1=C=N[C@@H](O)O[C@@H]1F>>C/C(C#N)=C/F.O=CO  41 ± 3
C=C1N=C=NCN1>>C=C=N.C=NC#N  95 ± 2
CNC1=CCOC(C)S1>>C=CC(=S)NC.CC=O  105 ± 3
S=NC1=C2CSCC1CS2>>C=C1SCC=C1N=S.C=S  116 ± 9
CCOC1=NC(C)N(C)CO1>>C/C=N\C(=O)OCC.C=NC  119 ± 3
CCC1=NCC=CS1>>C=CC=S.CCC#N  164 ± 2
NC1=C=C(Cl)CCO1>>C=C(Cl)C#CN.C=O  199 ± 2
FC1=C=C(CBr)CCC1>>C=C.C=C(F)C#CCBr  209 ± 3
NC1=C2NC2CCS1>>C=C.NC(=S)C1=CN1  244 ± 2
C[C@@H]1CN=C(N)[C@@H](N=O)O1>>C=N/C(N)=C\N=O.CC=O  257 ± 3
N=C1NCSC(O)=C1O>>C=N.N=C=C(O)C(O)=S  257 ± 3
CC[C@@H]1ON=C(CCl)C[C@@H]1C>>C/C=C\CC.C=C(CCl)N=O  282 ± 3